Easiest reactions found, calculated (gas phase, electronic energies; reactants and products apart; closed-shell steps only; from a machine-learned potential, ±0.4 kcal/mol)

product, barrier, reaction energy (kcal/mol)

CCN(C)C(O)CCC=N
CCN(C)C(O)C/C=C/N	93.5	2.5


C1=NOPC1.NC1CCC1
C1CC(NC2CPON2)C1	44.1	-6.3


FC1=C2CC12F
C=C(F)C#CF	26.3	-23.4
FC1=CC=C1F	55.0	-5.6
FC1(F)C2=C1C2	65.8	15.9
F.FC1=C2C=C12	72.3	55.2